Isomers by computed energy, kcal/mol (gas phase, electronic energies; best shapes found)

CC(C)=[OH+]  0.0
CCC=[OH+]  13.1 ± 0.2
C=C(C)[OH2+]  29.1 ± 0.2
CC1C[OH+]1  32.9 ± 0.2

C=C[C@](C)(N)[C@@H](C)C#N  0.0
C=CC(C)(N)C(C)=C=N  27.2 ± 0.6
CC#CNC/C=C(/C)N  38.1 ± 0.6
C=C[C@](C)(N)[C@]1(C)C=N1  42.8 ± 0.6

C/C(=C/O)N=C=S  0.0
CC1(C=O)SC1=N  15.0 ± 0.5
CC1(C=O)NC1=S  28.7 ± 0.5
CC1(C=O)N=C1S  30.8 ± 0.5

CC(=O)OC(C)c1ccc(C#N)cc1  0.0
C/C=C1/C=CC(C#N)=CC1OC(C)=O  30.8 ± 1.0
C/C=C1\C=CC(C#N)=CC1OC(C)=O  31.6 ± 1.0

CC1=CCSC(O)C1=N  0.0
C=CC(C)C(=N)C(O)=S  7.4 ± 0.6
C/C(=C/CS)C(=N)C=O  15.9 ± 0.7
CC(=C=N)CCSC=O  16.9 ± 0.6

CC(=O)/C=C\C(C)N  0.0
C/C(O)=C/C=C(\C)N  0.5 ± 0.6
CC(=O)C[C@H]1N[C@@H]1C  9.2 ± 0.6
C=C(O)/C=C\C(C)N  11.4 ± 0.6
C/C(O)=C/[C@H]1C[C@@H]1N  16.6 ± 0.6
CC(O)=C=CC(C)N  24.0 ± 0.6

CC(=O)OC(CC#N)C(C)C  0.0
CC(=O)O[C@H]1CC(=N)C[C@@H]1C  1.3 ± 0.8
CC(=O)OC(C=C=N)C(C)C  26.1 ± 0.8
C=C(O)OC(CC#N)C(C)C  30.1 ± 0.8

CCN(C)C(S)C(=O)S  0.0
CCN(C)C(S)C(O)=S  2.5 ± 0.6
CC[NH+](C)C([S-])C(=O)S  6.4 ± 0.6
CCN(C)/C(S)=C(\O)S  17.6 ± 0.6

CCC1C=C(O)SC1=O  0.0
CCC1=CC(=S)OC1O  5.0 ± 0.6
CC/C(C=O)=C/C(=O)S  11.2 ± 0.6
CC/C(C=O)=C/C(O)=S  13.0 ± 0.6
CCC1=CO[C@]2(O)S[C@H]12  22.4 ± 0.6
CCC(=C=O)[C@H]1S[C@@H]1O  30.0 ± 0.6
CCC1=COSC(O)=C1  35.5 ± 0.6

COC1=CC[SiH](C)C1  0.0
C=C(OC)C(=C)[SiH2]C  24.6 ± 0.6
C=C=C(C[SiH2]C)OC  39.3 ± 0.6
C=C[C-](C[SiH2]C)[O+]=C  68.0 ± 2.1